Calculated reactions (gas phase, no zero-point energy; relative to separate molecules; closed-shell steps only; from a machine-learned potential)

# CC#CC(=N)/N=C(/C)NO
- CC#C/C(N)=N/C(C)=N/O: activation energy 31.8 ± 0.7 kcal/mol
- CC#C/C(N)=N/C(C)N=O: activation energy 48.2 ± 0.7 kcal/mol
- C/C=C1N=C/1/N=C(/C)NO: activation energy 87.0 ± 0.7 kcal/mol

* * *

# CSc1nc(Br)co1.O=C1NC12CC2
- CS[C@]12N=C(Br)[C@H](O1)[C@@]1(NC13CC3)O2: activation energy 20.9 ± 1.0 kcal/mol
- CSc1nc(C2(NC(=O)Br)CC2)co1: activation energy 59.7 ± 1.0 kcal/mol

* * *

# CC(Br)CS.FC1=NCNO1
- CC(Br)CS/C(F)=N\CNO: activation energy 48.0 ± 0.8 kcal/mol

* * *

# CSC=C=C=NCBr
- C=N[C]/C(Br)=C\SC: activation energy 35.8 ± 0.7 kcal/mol
- C#C/C=N/CBr.C=S: activation energy 46.0 ± 0.6 kcal/mol
- CS/C=C/[C]/N=C\Br: activation energy 56.6 ± 0.6 kcal/mol
- CC(=C=NCBr)C=S: activation energy 64.1 ± 0.6 kcal/mol
- CN(C#CC=S)CBr: activation energy 77.1 ± 0.8 kcal/mol

* * *

# CN(S)CC1C=NO1
- C#N.CN(S)CC=O: activation energy 39.5 ± 2.1 kcal/mol
- CN1C[C@H]2ON[C@H]2S1: activation energy 51.4 ± 0.6 kcal/mol

* * *

# C#CC(S)C=C.C=NCONC
- C=CC(S)C(=C)C/N=C\ONC: activation energy 29.8 ± 0.8 kcal/mol
- C=CC(S)/C=C/C/N=C\ONC: activation energy 29.9 ± 0.8 kcal/mol
- C#C[C@H](S)[C@@H](C)C/N=C\ONC: activation energy 33.0 ± 0.9 kcal/mol

* * *

# C/C=C(/C)C(Br)(C=N)CC
- Br.C/C=C(C)\C(C=N)=C/C: activation energy 46.8 ± 0.7 kcal/mol
- C#N.CC/C(C)=C(\Br)CC: activation energy 48.7 ± 0.7 kcal/mol
- CCC1=C(C)[C@H](C)N[C@H]1Br: activation energy 58.2 ± 0.8 kcal/mol
- C=C.CC/C(C)=C(/Br)C=N: activation energy 61.9 ± 0.7 kcal/mol
- C=C/C(C)=C(/Br)C=N.CC: activation energy 73.4 ± 0.7 kcal/mol
- CC[C@]1(Br)C=N[C@]1(C)CC: activation energy 84.6 ± 0.7 kcal/mol
- CC[C@]1(C)N=C[C@@]1(Br)CC: activation energy 85.2 ± 0.8 kcal/mol

* * *

# CCO/C=C(/F)CC
- C=C.CCC(F)C=O: activation energy 47.9 ± 0.6 kcal/mol
- C=C.CC/C(F)=C\O: activation energy 68.5 ± 0.6 kcal/mol
- CC=C=COCC.F: activation energy 75.5 ± 0.6 kcal/mol
- CCC(F)(C=O)CC: activation energy 76.0 ± 2.1 kcal/mol
- CCC#COCC.F: activation energy 77.9 ± 0.6 kcal/mol
- CC[C@H](F)[C@H]1CCO1: activation energy 100.8 ± 0.6 kcal/mol

* * *

# C/C=C(/C)C(O)SC
- C=S.CC/C(C)=C/O: activation energy 41.0 ± 0.6 kcal/mol
- C/C=C(/C)C=O.CS: activation energy 45.5 ± 0.6 kcal/mol
- C/C=C/C.CSC=O: activation energy 80.3 ± 0.6 kcal/mol

* * *

# N=CC(=O)C(=C=O)ON
- N=C/C(O)=C1/ONC1=O: activation energy 54.5 ± 0.6 kcal/mol
- NOC1C(=O)C=NC1=O: activation energy 62.9 ± 0.6 kcal/mol
- N=CC(=O)C1ONC1=O: activation energy 80.7 ± 0.7 kcal/mol

* * *

# O=N[C@]12OCC[C@@]1(O)CS2
- O=C1CCO/C(=N\O)SC1: activation energy 29.6 ± 0.7 kcal/mol
- O=NC1=[O+]CCC1(O)C[S-]: activation energy 31.7 ± 2.1 kcal/mol
- O/N=C1/OCCC(O)=CS1: activation energy 39.3 ± 0.7 kcal/mol
- [O-][N+]1=C2OCCC1(O)CS2: activation energy 41.7 ± 0.7 kcal/mol
- O=C1CCO/C(=[NH+]\[O-])SC1: activation energy 42.5 ± 0.7 kcal/mol
- CSC1(N=O)OCCC1=O: activation energy 83.0 ± 0.7 kcal/mol

* * *

# COC(=N)C(C)N
- CNC(=O)C(C)N: activation energy 57.6 ± 0.5 kcal/mol
- CC(N)=C=N.CO: activation energy 87.0 ± 0.5 kcal/mol
- CO/C(N)=C(/C)N: activation energy 91.0 ± 0.5 kcal/mol
- CO/N=C\C(C)N: activation energy 130.5 ± 0.6 kcal/mol